Easiest computed reactions found for C1CC1C1CO1, by partner (electronic energies, gas phase; relative to the pair in contact; products in contact; closed-shell steps only; from a machine-learned potential)

| partner | products | barrier (eV) | reaction energy (eV) |
|---|---|---|---|
| cyanomethanide | N#CCCC([O-])C1CC1 | 0.46 ± 0.03 | -1.77 ± 0.03 |
| methanethiolate | CSCC([O-])C1CC1 | 0.49 ± 0.02 | -0.54 ± 0.02 |
| methoxide | COC(C[O-])C1CC1 | 0.58 ± 0.01 | -0.86 ± 0.01 |
| acetaldehyde enolate | C=COCC([O-])C1CC1 | 0.65 ± 0.02 | -0.19 ± 0.02 |
| bromide | C=CC1CC1.[O-]Br | 3.05 ± 0.02 | 2.26 ± 0.02 |